Calculated barriers (gas phase, electronic energies; relative to separate molecules; machine-learned potential, ±0.04 eV)

{
  "reactant": "CCSCCO.O=C1CC2=CNN12",
  "reactions_ev": [
    {
      "product": "CCSCCOC(=O)CC1=CNN1",
      "barrier": 1.12
    }
  ]
}